Easiest reactions found, calculated (electronic energies, gas phase; relative to separate molecules; products in contact; from a machine-learned potential, ±0.6 kcal/mol)

Reactions of Br.OCC1=CCC1

| product | barrier (kcal/mol) | reaction energy (kcal/mol) | kind |
|---|---|---|---|
| OCC1(Br)CCC1 | 20.3 | -28.2 | addition |
| OC[C@H]1CC[C@@H]1Br | 31.9 | -26.5 | addition |
| CC/C(=C\Br)CO | 62.1 | -28.2 |  |

* * *

Reactions of Br.Nc1ccc(C2=CCC2)cc1

| product | barrier (kcal/mol) | reaction energy (kcal/mol) | kind |
|---|---|---|---|
| Nc1ccc(C2(Br)CCC2)cc1 | 14.1 | -21.1 | addition |
| N[C@@]1(Br)C=C[C@@H](C2=CCC2)C=C1 | 26.2 | 18.6 | addition |
| NC1=C[C@H](Br)[C@@H](C2=CCC2)C=C1 | 31.8 | 15.1 | addition |
| NC1=CCC(Br)(C2=CCC2)C=C1 | 38.6 | 15.1 | addition |

* * *

Reactions of Br.C=CC1=CCC1

| product | barrier (kcal/mol) | reaction energy (kcal/mol) | kind |
|---|---|---|---|
| BrCC=C1CCC1 | 19.0 | -19.3 | addition |
| C/C=C1/CCC1Br | 19.8 | -21.2 | addition |
| C=CC1(Br)CCC1 | 26.1 | -20.3 | addition |
| CC(Br)C1=CCC1 | 27.9 | -19.6 | addition |
| C/C=C1\CCC1Br | 28.3 | -21.7 | addition |
| C=C[C@H]1CC[C@@H]1Br | 34.8 | -21.0 | addition |

* * *

Reactions of Br.CC(C)(C)C1=CCC1

| product | barrier (kcal/mol) | reaction energy (kcal/mol) | kind |
|---|---|---|---|
| CC(C)(C)C1(Br)CCC1 | 22.2 | -22.8 | addition |
| CC(C)(C)[C@H]1CC[C@@H]1Br | 30.7 | -24.4 | addition |

* * *

Reactions of Cl.N#Cc1ccc(C2=CCC2)cc1

| product | barrier (kcal/mol) | reaction energy (kcal/mol) | kind |
|---|---|---|---|
| N#Cc1ccc(C2(Cl)CCC2)cc1 | 33.3 | -18.0 | addition |
| N#Cc1ccc([C@H]2CC[C@@H]2Cl)cc1 | 40.1 | -19.5 | addition |
| N#CC1=CCC(Cl)(C2=CCC2)C=C1 | 48.6 | 19.4 | addition |

* * *

Reactions of Cl.NC(=O)C1=CCC1

| product | barrier (kcal/mol) | reaction energy (kcal/mol) | kind |
|---|---|---|---|
| NC(O)(Cl)C1=CCC1 | 13.1 | 5.9 | addition |
| NC(=O)C1(Cl)CCC1 | 31.6 | -22.8 | addition |
| NC(=O)[C@H]1CC[C@@H]1Cl | 35.4 | -23.8 | addition |
| [Cl-].[NH2+]=C(O)C1=CCC1 | 41.5 | -7.3 |  |